Loss of hydrogen chloride: 10 computed examples (gas phase, electronic energies; products apart; closed-shell steps only; ±2 kJ/mol)

(barrier, reaction energy; kJ/mol)
C[C@@](N)(Cl)N[C@@H](F)C=S>>CC(=N)NC(F)C=S.Cl  55  +35
CCC1=CC(Cl)C=NC1>>CCc1cccnc1.Cl  128  -63
O[C@@H]1[C@@H]2[C@H](Cl)[C@]21Cl>>Cl.O=CC1=CC1Cl  156  +34
C#CCCCC(C)(O)Cl>>C#CCC/C=C(\C)O.Cl  167  +84
CC(Cl)C1C=CC=C1>>CC=C1C=CC=C1.Cl  218  +52
CC(Cl)C1C=CC=C1>>C=CC1C=CC=C1.Cl  233  +89
CNC(CO)CCl>>C=C(CO)NC.Cl  266  +61
CSC(F)CCl>>C=C(F)SC.Cl  281  +71
N#C/N=C(\Cl)C1CN1>>Cl.N#CN=C=C1CN1  306  +204
CC1COC(F)=C(Cl)C1>>CC1C=C=C(F)OC1.Cl  390  +236